Calculated reaction path (gas phase, no zero-point energy; from a machine-learned potential, ±0.7 kcal/mol)

OCCC1=NNCC1 → C=C1CCNN1.C=O (loss of formaldehyde)

18
reactant, positions in Å
N -0.07 -1.61 1.38
N -0.68 -1.09 0.22
C 0.10 -0.22 -0.30
C 1.39 -0.07 0.46
C 1.37 -1.36 1.26
C -0.37 0.67 -1.42
C -1.38 1.69 -0.90
O -2.58 1.07 -0.49
H -0.32 -2.58 1.47
H 1.33 0.81 1.11
H 2.26 0.05 -0.19
H 1.87 -2.16 0.68
H 1.83 -1.29 2.24
H 0.48 1.18 -1.86
H -0.85 0.07 -2.19
H -0.93 2.26 -0.08
H -1.64 2.38 -1.69
H -2.34 0.26 -0.02

18
transition state, 41.5 kcal/mol above the reactant
N -0.54 -1.58 1.02
N -0.90 -0.21 0.75
C 0.18 0.47 0.34
C 1.39 -0.41 0.44
C 0.89 -1.50 1.37
C 0.03 1.66 -0.36
C -0.95 0.89 -1.93
O -1.95 0.25 -1.48
H -1.08 -1.86 1.82
H 2.27 0.11 0.80
H 1.60 -0.81 -0.56
H 1.04 -1.19 2.41
H 1.36 -2.47 1.21
H 0.93 2.16 -0.68
H -0.80 2.30 -0.09
H -0.12 0.34 -2.40
H -1.10 1.89 -2.34
H -1.66 -0.11 -0.00

18
product, +31.1 kcal/mol relative to the reactant
N -0.29 -1.40 0.66
N -0.74 -0.02 0.90
C 0.32 0.81 0.50
C 1.58 -0.03 0.50
C 1.10 -1.33 1.12
C 0.21 2.10 0.17
C -1.64 -0.12 -2.21
O -2.54 0.32 -1.53
H -0.82 -1.96 1.31
H 2.39 0.44 1.05
H 1.91 -0.19 -0.53
H 1.16 -1.26 2.21
H 1.64 -2.21 0.78
H 1.09 2.67 -0.07
H -0.75 2.60 0.17
H -0.82 -0.71 -1.78
H -1.62 0.06 -3.30
H -1.58 0.14 0.35

Bond lengths, start to saddle to product (Å; atoms in order): C6–C7 1.53, 2.00, 3.75; O8–H18 0.97, 1.55, 2.12; N2–H18 2.15, 1.08, 1.01


C=CC/C(=N\O)C1CCC1 → CC1CC(C2CCC2)=NO1

23
reactant, positions in Å
C 1.37 2.58 -0.95
C 1.38 2.25 0.34
C 0.96 0.92 0.91
C 0.44 -0.06 -0.11
N 1.18 -0.73 -0.92
O 2.55 -0.48 -0.87
C -1.04 -0.29 -0.14
C -1.52 -1.46 -1.03
C -1.54 -2.37 0.21
C -1.53 -1.10 1.10
H 1.06 1.88 -1.71
H 1.68 3.56 -1.27
H 1.70 2.98 1.08
H 0.18 1.08 1.66
H 1.80 0.48 1.45
H 2.69 0.39 -0.47
H -1.53 0.67 -0.29
H -0.86 -1.74 -1.85
H -2.52 -1.27 -1.41
H -2.38 -3.05 0.33
H -0.61 -2.92 0.31
H -2.54 -0.80 1.39
H -0.90 -1.10 1.98

23
transition state, 47.0 kcal/mol above the reactant
C 1.63 2.68 -0.92
C 1.71 1.92 0.26
C 0.55 1.17 0.83
C 0.18 0.06 -0.12
N 1.07 -0.38 -0.93
O 2.27 0.29 -0.78
C -1.21 -0.50 -0.11
C -1.39 -1.79 -0.94
C -1.16 -2.61 0.35
C -1.49 -1.35 1.17
H 0.65 2.85 -1.35
H 2.38 3.43 -1.10
H 2.62 1.97 0.85
H -0.30 1.84 0.95
H 0.80 0.76 1.81
H 2.09 1.43 -1.34
H -1.91 0.31 -0.30
H -0.70 -1.94 -1.76
H -2.42 -1.87 -1.29
H -1.79 -3.49 0.51
H -0.12 -2.89 0.45
H -2.54 -1.30 1.44
H -0.89 -1.14 2.05

23
product, -20.1 kcal/mol relative to the reactant
C 1.79 2.60 -1.07
C 1.90 1.47 -0.08
C 0.60 1.19 0.66
C 0.08 0.03 -0.15
N 0.96 -0.47 -0.93
O 2.16 0.23 -0.80
C -1.29 -0.53 -0.02
C -1.51 -1.85 -0.79
C -1.18 -2.62 0.51
C -1.47 -1.33 1.30
H 0.93 2.44 -1.73
H 1.66 3.55 -0.55
H 2.75 1.61 0.59
H -0.08 2.04 0.65
H 0.75 0.88 1.70
H 2.68 2.66 -1.69
H -2.02 0.26 -0.19
H -0.87 -2.03 -1.65
H -2.56 -1.97 -1.07
H -1.79 -3.50 0.75
H -0.13 -2.89 0.55
H -2.51 -1.28 1.64
H -0.81 -1.08 2.13

Bond lengths, start to saddle to product (Å; atoms in order): O6–H16 0.97, 1.28, 2.63; C1–H16 2.60, 1.39, 1.09; C2–O6 3.21, 2.01, 1.45


COS(=O)(=O)c1cccc(C(N)=O)c1 → COS(=O)(=O)c1cccc(C(=N)O)c1 ([1,3] hydrogen shift)

23
reactant, positions in Å
C 0.99 -0.97 1.32
C 1.13 -0.06 2.37
C 0.41 1.13 2.36
C -0.46 1.42 1.31
C -0.60 0.53 0.26
C 0.14 -0.65 0.28
S -0.06 -1.79 -1.04
O 0.25 -3.11 -0.60
O -1.30 -1.54 -1.70
O 1.12 -1.27 -1.96
C 1.28 -2.01 -3.19
C -1.21 2.72 1.38
N -2.30 2.83 0.58
O -0.83 3.63 2.09
H 1.53 -1.91 1.32
H 1.79 -0.29 3.19
H 0.51 1.85 3.16
H -1.24 0.73 -0.59
H 1.53 -3.04 -2.97
H 2.10 -1.53 -3.71
H 0.37 -1.95 -3.78
H -2.75 2.01 0.21
H -2.86 3.65 0.70

23
transition state, 45.7 kcal/mol above the reactant
C 1.01 -0.94 1.33
C 1.15 0.02 2.32
C 0.39 1.19 2.28
C -0.52 1.40 1.25
C -0.66 0.45 0.24
C 0.11 -0.70 0.29
S -0.07 -1.90 -0.98
O 0.29 -3.18 -0.48
O -1.33 -1.72 -1.63
O 1.08 -1.37 -1.93
C 1.23 -2.14 -3.15
C -1.31 2.63 1.24
N -2.29 3.00 0.46
O -1.12 3.59 2.09
H 1.58 -1.86 1.34
H 1.84 -0.14 3.13
H 0.49 1.94 3.05
H -1.36 0.58 -0.57
H 1.48 -3.17 -2.91
H 2.05 -1.66 -3.67
H 0.32 -2.08 -3.74
H -2.70 2.44 -0.27
H -2.12 3.99 1.32

23
product, +11.9 kcal/mol relative to the reactant
C 0.98 -0.92 1.31
C 1.10 0.05 2.29
C 0.33 1.21 2.24
C -0.58 1.41 1.20
C -0.69 0.44 0.20
C 0.08 -0.70 0.27
S -0.09 -1.90 -1.00
O 0.28 -3.19 -0.50
O -1.34 -1.73 -1.65
O 1.06 -1.38 -1.95
C 1.22 -2.14 -3.17
C -1.41 2.64 1.15
N -2.36 2.92 0.36
O -1.05 3.53 2.10
H 1.56 -1.83 1.34
H 1.79 -0.10 3.11
H 0.43 1.96 3.00
H -1.38 0.56 -0.63
H 1.46 -3.17 -2.92
H 2.04 -1.67 -3.69
H 0.31 -2.09 -3.75
H -2.55 2.17 -0.29
H -1.66 4.28 1.99

Bond lengths, start to saddle to product (Å; atoms in order): N13–H23 1.00, 1.32, 2.23; O14–H23 2.46, 1.32, 0.96